Calculated reactions, lowest barriers found (gas phase, electronic energies; reactants and products apart; from a machine-learned potential, ±0.6 kcal/mol)

# S=c1[nH][nH]scno1
* N=C=S.N=N.O=C=S, Ea = 36.8 kcal/mol; energy change -45.4 kcal/mol
* N=NC(=S)ONC=S, Ea = 41.4 kcal/mol; energy change 8.4 kcal/mol
* Sc1n[nH]scno1, Ea = 41.4 kcal/mol; energy change 9.2 kcal/mol
* O=NCSNN=C=S, Ea = 60.6 kcal/mol; energy change 19.8 kcal/mol

# CP(C=N)C(O)CO
* C/P=C/N.O=CCO, Ea = 39.0 kcal/mol; energy change 18.1 kcal/mol
* CPC=N.O=CCO, Ea = 54.7 kcal/mol; energy change 21.2 kcal/mol
* CP1[C@@H](N)OC[C@H]1O, Ea = 68.1 kcal/mol; energy change -7.1 kcal/mol
* C=C(O)P(C)C=N.O, Ea = 73.1 kcal/mol; energy change 11.5 kcal/mol
* CO.CP(C=N)C=O, Ea = 88.1 kcal/mol; energy change 22.4 kcal/mol

# C#COC=C=C.O=c1cc(O)oo1
* C=C=COC(=C)C1C(=O)OOC1=O, Ea = 12.5 kcal/mol; energy change -58.8 kcal/mol
* C#COC(C=C)C1C(=O)OOC1=O, Ea = 21.6 kcal/mol; energy change -48.5 kcal/mol
* C#CO/C=C(\C)C1C(=O)OOC1=O, Ea = 23.1 kcal/mol; energy change -51.0 kcal/mol
* C#CO/C=C/CC1C(=O)OOC1=O, Ea = 25.9 kcal/mol; energy change -51.9 kcal/mol
* C=C=COC(=C)Oc1cc(=O)oo1, Ea = 26.9 kcal/mol; energy change -38.8 kcal/mol
* C#CO[C@H](C#C)[C@@]1(O)CC(=O)OO1, Ea = 42.9 kcal/mol; energy change -15.6 kcal/mol

# ClC1CPCO1.O=C(F)CC=S
* O[C@](F)(CC=S)P1CO[C@H](Cl)C1, Ea = 42.8 kcal/mol; energy change -5.1 kcal/mol
* O=C(F)C[C@H](S)P1CO[C@H](Cl)C1, Ea = 43.1 kcal/mol; energy change -28.4 kcal/mol
* F[C@H](CC=S)OP1CO[C@@H](Cl)C1, Ea = 57.9 kcal/mol; energy change -15.0 kcal/mol
* FP1COC(Cl)C1.O=CCC=S, Ea = 57.9 kcal/mol; energy change -6.4 kcal/mol
* O=C(F)C[C@H](S)[C@@]1(Cl)CPCO1, Ea = 59.4 kcal/mol; energy change -27.2 kcal/mol
* O[C@](F)(CC=S)[C@@H]1O[C@@H](Cl)CP1, Ea = 78.0 kcal/mol; energy change -10.3 kcal/mol